Isomers, calculated energies in kcal/mol (gas phase, no zero-point energy; best shapes found; machine-learned potential, ±0.7 kcal/mol)

C=CC#CC(N)/N=C/C  0
C=CC=C=CN/N=C/C  16
C=CC#C[CH-]/[NH+]=N\CC  29
C=CC#CC1NN1CC  32
C=CC#C[CH-]/[NH+]=N/CC  33
C=C=C=C=CN(N)CC  41
C=C=C=[C-]C1N[NH+]1CC  91

---

CB(N)CC(=O)C(N)CSS  0
CB(N)C/C(O)=C(\N)CSS  10
CB1C[C@@](O)([C@@H](N)CSS)N1  20
CB(N)C[C@@]1(O)N[C@@H]1CSS  25
CB(N)CC(=O)C([NH3+])[CH-]SS  48

---

CC1(C)C(=O)CCCC1F  0
CC1(C)[C@@H](F)CC[C@@H]1C=O  9
C=CCC(F)C(C)(C)C=O  27
C=CC(F)C(C)(C)C(=C)O  34

---

S=C1C=CC(Br)C1  0
SC1=C(Br)C=CC1  5
S=C1CC=CC1Br  7